Calculated reaction path (gas phase, electronic energies; ±0.6 kcal/mol)

NCN1CCCC(CF)O1 → NCNCCCC(=O)CF

Reactant (Å):
N 1.131 0.106 2.913
C 0.372 0.857 1.953
N -0.580 0.057 1.182
C -1.410 0.903 0.314
C -1.862 0.096 -0.888
C -0.642 -0.203 -1.765
C 0.584 -0.350 -0.862
C 1.583 -1.315 -1.434
F 2.786 -1.235 -0.756
O 0.182 -0.883 0.395
H 0.499 -0.408 3.512
H 1.693 -0.580 2.427
H -0.230 1.609 2.465
H 1.071 1.382 1.291
H -2.252 1.241 0.917
H -0.866 1.796 -0.030
H -2.311 -0.830 -0.536
H -2.617 0.645 -1.448
H -0.799 -1.120 -2.338
H -0.471 0.605 -2.477
H 1.082 0.614 -0.719
H 1.208 -2.334 -1.341
H 1.770 -1.083 -2.483

Transition state (Å), 54.3 kcal/mol above it:
N 0.975 0.728 3.009
C 0.181 1.355 1.981
N -0.860 0.516 1.448
C -1.454 1.023 0.238
C -1.768 -0.123 -0.724
C -0.575 -0.569 -1.562
C 0.684 -0.959 -0.758
C 1.759 -1.393 -1.738
F 2.943 -1.618 -1.061
O 0.348 -2.001 0.064
H 0.375 0.447 3.774
H 1.372 -0.128 2.640
H -0.285 2.261 2.392
H 0.847 1.694 1.178
H -2.394 1.508 0.524
H -0.838 1.787 -0.259
H -2.153 -0.957 -0.138
H -2.556 0.191 -1.410
H -0.856 -1.423 -2.180
H -0.273 0.244 -2.228
H 1.047 -0.088 -0.196
H 1.467 -2.318 -2.233
H 1.937 -0.604 -2.469

Product (Å), at -29.5 kcal/mol:
N 0.705 1.257 3.397
C 0.238 1.594 2.074
N -0.565 0.553 1.449
C -1.095 0.968 0.157
C -1.611 -0.226 -0.648
C -0.642 -0.744 -1.707
C 0.604 -1.412 -1.177
C 1.682 -1.668 -2.212
F 2.686 -2.442 -1.705
O 0.756 -1.736 -0.022
H -0.084 0.997 3.975
H 1.315 0.451 3.360
H -0.382 2.491 2.142
H 1.115 1.858 1.468
H -1.907 1.673 0.340
H -0.349 1.517 -0.445
H -1.867 -1.028 0.044
H -2.528 0.048 -1.169
H -1.144 -1.488 -2.332
H -0.349 0.060 -2.389
H 0.007 -0.273 1.312
H 1.246 -2.169 -3.079
H 2.094 -0.711 -2.539

Changing bonds at start, saddle and product (Å; atoms numbered as listed): N3-O10 1.44, 3.12, 3.02; C7-H21 1.09, 1.10, 2.80; N3-H21 2.59, 2.59, 1.01


C[C@H]1C[C@@H](F)[C@@](C)(N)O1 → C=C(N)[C@H](F)C[C@H](C)O

Reactant (Å):
C -0.149 -2.272 1.192
C -0.506 -0.876 0.742
C 0.291 0.246 1.443
C 1.009 0.958 0.315
F 2.287 0.423 0.176
C 0.190 0.598 -0.922
C -1.040 1.482 -1.048
N 0.969 0.685 -2.111
O -0.202 -0.759 -0.648
H -0.399 -2.403 2.246
H 0.918 -2.446 1.058
H -0.700 -3.009 0.611
H -1.578 -0.708 0.884
H -0.367 0.933 1.972
H 1.018 -0.143 2.153
H 1.126 2.032 0.447
H -0.751 2.516 -1.221
H -1.638 1.135 -1.889
H -1.659 1.430 -0.153
H 1.782 0.091 -2.035
H 0.422 0.381 -2.905

Transition state (Å), 56.4 kcal/mol above it:
C 0.046 -2.155 1.261
C -0.723 -0.877 0.946
C 0.071 0.391 1.348
C 1.008 0.822 0.240
F 2.090 -0.048 0.129
C 0.335 0.912 -1.100
C -0.930 1.575 -1.222
N 1.018 0.477 -2.140
O -1.031 -0.803 -0.398
H 0.293 -2.222 2.324
H 0.969 -2.197 0.687
H -0.567 -3.013 0.991
H -1.632 -0.880 1.568
H -0.621 1.219 1.515
H 0.648 0.263 2.265
H 1.431 1.807 0.455
H -1.108 2.354 -0.489
H -1.208 1.853 -2.232
H -1.421 0.491 -0.811
H 1.767 -0.174 -1.980
H 0.589 0.496 -3.047

Product (Å), at +17.4 kcal/mol:
C 0.090 -2.149 1.450
C -0.720 -0.943 1.023
C 0.011 0.394 1.226
C 0.989 0.797 0.139
F 1.917 -0.229 -0.051
C 0.363 1.152 -1.197
C -0.752 1.896 -1.287
N 1.115 0.755 -2.284
O -1.101 -1.170 -0.326
H 0.351 -2.079 2.506
H 1.003 -2.224 0.866
H -0.499 -3.051 1.299
H -1.619 -0.902 1.650
H -0.716 1.201 1.316
H 0.546 0.353 2.175
H 1.572 1.657 0.475
H -1.249 2.274 -0.409
H -1.138 2.196 -2.251
H -1.416 -0.341 -0.701
H 1.633 -0.095 -2.144
H 0.641 0.798 -3.169

Bond lengths, start to saddle to product (Å; atoms in order): C6-O9 1.44, 2.30, 2.88; C7-H19 1.09, 1.26, 2.41; O9-H19 2.68, 1.41, 0.96


C=CC1(CC)C=CN1 → C=C/C(=C\C=N)CC (ring opening)

Reactant (Å):
C 1.782 -0.202 1.495
C 0.975 -0.831 0.643
C 0.168 -0.170 -0.426
C -1.306 -0.537 -0.348
C -1.985 0.041 0.886
C 0.474 1.287 -0.728
C 1.015 0.926 -1.899
N 0.723 -0.471 -1.815
H 2.342 -0.747 2.240
H 1.900 0.872 1.461
H 0.863 -1.911 0.706
H -1.787 -0.173 -1.256
H -1.393 -1.626 -0.353
H -1.510 -0.311 1.802
H -1.936 1.130 0.882
H -3.035 -0.245 0.920
H 0.229 2.221 -0.253
H 1.474 1.425 -2.741
H 1.546 -1.068 -1.796

Transition state (Å), 27.6 kcal/mol above it:
C 1.887 -0.328 1.289
C 0.928 -0.886 0.542
C -0.018 -0.121 -0.282
C -1.460 -0.513 -0.129
C -2.077 0.191 1.083
C 0.333 1.177 -0.802
C 1.201 0.841 -1.812
N 1.022 -0.476 -2.072
H 2.540 -0.936 1.898
H 2.031 0.744 1.292
H 0.763 -1.956 0.586
H -2.002 -0.246 -1.035
H -1.530 -1.593 -0.001
H -1.554 -0.084 1.997
H -2.023 1.273 0.975
H -3.125 -0.085 1.190
H -0.196 2.101 -0.629
H 1.925 1.458 -2.334
H 1.891 -0.952 -2.338

Product (Å), at -14.5 kcal/mol:
C 1.658 -0.651 1.149
C 0.619 -1.091 0.441
C -0.298 -0.216 -0.317
C -1.719 -0.188 0.181
C -1.840 0.464 1.556
C 0.075 0.551 -1.354
C 1.395 0.602 -1.998
N 2.109 -0.438 -2.198
H 2.279 -1.330 1.716
H 1.919 0.398 1.161
H 0.364 -2.146 0.463
H -2.343 0.340 -0.539
H -2.090 -1.215 0.234
H -1.211 -0.044 2.284
H -1.524 1.506 1.511
H -2.868 0.435 1.912
H -0.668 1.218 -1.781
H 1.707 1.594 -2.336
H 2.973 -0.178 -2.669

Changing bonds at start, saddle and product (Å; atoms numbered as listed): C3-N8 1.53, 2.10, 3.06